Calculated reaction energies (gas phase, no zero-point energy; products apart; closed-shell steps only; ±2 kJ/mol)

reactant: C=C[C@H]1BC[C@](F)(CC)C1
product: BCC(F)(/C=C\C=C)CC
reaction energy: 102 kJ/mol

reactant: C=C[C@H]1BC[C@](F)(CC)C1
product: C=CC1BCC(CC)=C1.F
reaction energy: 64 kJ/mol

reactant: C=C[C@H]1BC[C@](F)(CC)C1
product: C=CC(BC)/C=C(/F)CC
reaction energy: 64 kJ/mol

---

reactant: CCCC(C)C#CN
product: C=CC.CC=C=CN
reaction energy: 93 kJ/mol

reactant: CCCC(C)C#CN
product: C[C@H]1CCC[C@H]1[C]N
reaction energy: 23 kJ/mol

reactant: CCCC(C)C#CN
product: CCCC(C)C=C=N
reaction energy: -47 kJ/mol

reactant: CCCC(C)C#CN
product: CC[C@H]1[C@H](C)[C@H]1[C]N
reaction energy: 77 kJ/mol